Computed reactions, easiest found (gas phase, no zero-point energy; relative to separate molecules; products apart, ions in contact; closed-shell steps only)

{"reactant": "C=C(C)CN(OC)C(C)CO", "reactions_kcal_mol": [{"product": "C=C(C)CNC(C)CO.C=O", "reaction_energy": -18.7, "barrier": 57.5, "error": 2.1, "type": "loss of formaldehyde"}, {"product": "C=C(C)CN(CO)C(C)CO", "reaction_energy": -34.5, "barrier": 84.5, "error": 2.2}, {"product": "C=C(C)CN(CC)OC.C=O", "reaction_energy": 24.5, "barrier": 94.5, "error": 0.8, "type": "loss of formaldehyde"}]}
{"reactant": "N=C(S)C1=N[C@H](F)[C@@H]1Cl", "reactions_kcal_mol": [{"product": "N=C(S)C(=C/Cl)/N=C/F", "reaction_energy": -7.4, "barrier": 36.5, "error": 0.6, "type": "ring opening"}, {"product": "N#CC1=N[C@H](F)[C@@H]1Cl.S", "reaction_energy": 15.5, "barrier": 65.4, "error": 0.6, "type": "loss of hydrogen sulfide"}, {"product": "N/C(S)=C1/N=C(F)C1Cl", "reaction_energy": 5.6, "barrier": 77.3, "error": 0.7, "type": "[1,5] hydrogen shift"}]}
{"reactant": "CCC(C)C(=O)SCS", "reactions_kcal_mol": [{"product": "C=S.CCC(C)C(O)=S", "reaction_energy": 30.3, "barrier": 33.2, "error": 0.6}, {"product": "C/C=C(/O)SCS.C=C", "reaction_energy": 47.1, "barrier": 67.6, "error": 0.6, "type": "loss of ethylene"}, {"product": "CC/C(C)=C(/O)SCS", "reaction_energy": 20.5, "barrier": 76.9, "error": 0.6, "type": "[1,3] hydrogen shift"}]}
{"reactant": "CC1(C(=O)F)NCS1", "reactions_kcal_mol": [{"product": "CC1=[NH+]CSC1([O-])F", "reaction_energy": 15.3, "barrier": 29.5, "error": 0.6, "type": "[1,2] shift of a group"}, {"product": "C=[NH+]C(C)([S-])C(=O)F", "reaction_energy": 19.4, "barrier": 30.7, "error": 0.6, "type": "ring opening"}, {"product": "C/C(=[NH+]\\C[S-])C(=O)F", "reaction_energy": 20.0, "barrier": 34.5, "error": 2.1, "type": "ring opening"}]}
{"reactant": "C[C@H]1C=C[C@@H](F)OC1=O", "reactions_kcal_mol": [{"product": "C/C=C\\C=C/F.O=C=O", "reaction_energy": 2.8, "barrier": 58.3, "error": 0.6, "type": "retro-[4+2] cycloaddition"}, {"product": "CC(C=O)/C=C\\C(=O)F", "reaction_energy": 5.6, "barrier": 68.7, "error": 0.6}, {"product": "CC(=C=O)/C=C\\C(O)F", "reaction_energy": 27.3, "barrier": 69.4, "error": 0.7}, {"product": "CC1=C(O)OC(F)C=C1", "reaction_energy": 11.0, "barrier": 70.0, "error": 0.7, "type": "[1,3] hydrogen shift"}]}
{"reactant": "N=C1CCC1N.O=C(S)CCF", "reactions_kcal_mol": [{"product": "NC1CCC1=[NH2+].O=C([S-])CCF", "reaction_energy": -2.2, "barrier": 5.0, "error": 0.8, "type": "hydrogen transfer between molecules"}, {"product": "N[C@H]1CC[C@]1(N)O/C(S)=C/CF", "reaction_energy": 0.1, "barrier": 26.7, "error": 0.8, "type": "addition"}, {"product": "N[C@H]1CC=C1N[C@@](O)(S)CCF", "reaction_energy": 2.2, "barrier": 35.5, "error": 0.8, "type": "addition"}, {"product": "NC1=C(NC(O)(S)CCF)CC1", "reaction_energy": -3.9, "barrier": 41.0, "error": 0.9, "type": "addition"}]}
{"reactant": "B1NO1", "reactions_kcal_mol": [{"product": "NB=O", "reaction_energy": -82.7, "barrier": 26.2, "error": 2.0}, {"product": "N=BO", "reaction_energy": -61.3, "barrier": 42.7, "error": 0.3}]}
{"reactant": "C=CC(=N/O)/C(=C/C)OC", "reactions_kcal_mol": [{"product": "C=C/C(N=O)=C(/CC)OC", "reaction_energy": 9.7, "barrier": 28.5, "error": 0.7, "type": "[1,5] hydrogen shift"}]}
{"reactant": "C/N=C(/C)C(C)COF", "reactions_kcal_mol": [{"product": "C/N=C(/C)C(C)C=O.F", "reaction_energy": -72.6, "barrier": 41.3, "error": 0.6, "type": "loss of hydrogen fluoride"}, {"product": "C/N=C(/C)C1(C)CO1.F", "reaction_energy": -54.3, "barrier": 44.6, "error": 0.6, "type": "loss of hydrogen fluoride"}, {"product": "C/N=C(/C)C(C)OCF", "reaction_energy": -72.7, "barrier": 49.8, "error": 0.6}, {"product": "C=C(NC)C(C)COF", "reaction_energy": 1.6, "barrier": 65.4, "error": 0.6, "type": "[1,3] hydrogen shift"}]}
{"reactant": "C/C(=C\\S)C1(C)CC1", "reactions_kcal_mol": [{"product": "CC(C=S)C1(C)CC1", "reaction_energy": 0.7, "barrier": 47.6, "error": 0.6}, {"product": "C=C(C=S)C1(C)CC1.[H][H]", "reaction_energy": 33.2, "barrier": 56.3, "error": 0.6, "type": "loss of hydrogen"}, {"product": "C=CC(C)/C(C)=C/S", "reaction_energy": -4.3, "barrier": 60.9, "error": 0.6}, {"product": "CC/C(C)=C(\\C)C=S", "reaction_energy": -11.2, "barrier": 70.3, "error": 0.6}]}
{"reactant": "CNCC(C)C(=O)CBr", "reactions_kcal_mol": [{"product": "C/C=C(\\O)CBr.C=NC", "reaction_energy": 28.3, "barrier": 43.4, "error": 0.6}, {"product": "C[C@H]1CN(C)[C@@]1(O)CBr", "reaction_energy": 10.1, "barrier": 48.1, "error": 0.6}, {"product": "C=C(C)C(=O)CBr.CN", "reaction_energy": 17.3, "barrier": 53.9, "error": 0.7, "type": "loss of methylamine"}, {"product": "CNC/C(C)=C(\\O)CBr", "reaction_energy": 5.1, "barrier": 75.5, "error": 0.7, "type": "[1,3] hydrogen shift"}, {"product": "C[C@H]1CNC[C@]1(O)CBr", "reaction_energy": -7.0, "barrier": 79.2, "error": 0.6}]}
{"reactant": "C=N/N=C\\O.CC(=N)C#CF", "reactions_kcal_mol": [{"product": "C=N/N=C\\OC(F)=C=C(C)N", "reaction_energy": -19.8, "barrier": 16.4, "error": 0.8, "type": "addition"}]}